Easiest reactions found, calculated (gas phase, electronic energies; reactants and products apart; closed-shell steps only; from a machine-learned potential)

{
 "reactant": "C=C1C(=N)CC1(C)O",
 "reactions_kj_mol": [
  {
   "product": "C=C(N)C(=C)C(C)=O",
   "barrier": 175,
   "reaction_energy": -66,
   "error": 2
  },
  {
   "product": "C=C=C(N)CC(C)=O",
   "barrier": 227,
   "reaction_energy": -2,
   "error": 2
  },
  {
   "product": "C=C1CC(=N)C1=C.O",
   "barrier": 300,
   "reaction_energy": 66,
   "error": 2,
   "type": "loss of water"
  },
  {
   "product": "C=C(C(C)=N)C(C)=O",
   "barrier": 318,
   "reaction_energy": -75,
   "error": 2
  },
  {
   "product": "C=C(C#N)C(C)(C)O",
   "barrier": 350,
   "reaction_energy": -95,
   "error": 3
  }
 ]
}


{
 "reactant": "C=C(C)C(F)/N=C(/C)P",
 "reactions_kj_mol": [
  {
   "product": "C=C(C)/C=N/C(C)=P.F",
   "barrier": 175,
   "reaction_energy": 22,
   "error": 3,
   "type": "loss of hydrogen fluoride"
  },
  {
   "product": "CC1=N[C@@H](F)[C@H](C)CP1",
   "barrier": 219,
   "reaction_energy": -103,
   "error": 3
  },
  {
   "product": "C=C(C)[C@@H](F)N1P[C@H]1C",
   "barrier": 242,
   "reaction_energy": 6,
   "error": 9
  },
  {
   "product": "C=C=C.CC(P)/N=C\\F",
   "barrier": 301,
   "reaction_energy": 155,
   "error": 3
  },
  {
   "product": "C#CC.CC(P)/N=C\\F",
   "barrier": 305,
   "reaction_energy": 149,
   "error": 3
  }
 ]
}


{
 "reactant": "CCC#CN(C=O)SC",
 "reactions_kj_mol": [
  {
   "product": "C=S.CCC=C=NC=O",
   "barrier": 173,
   "reaction_energy": 56,
   "error": 3
  },
  {
   "product": "C=S.CCC#C/N=C/O",
   "barrier": 189,
   "reaction_energy": 95,
   "error": 3
  },
  {
   "product": "C=S.CCC#C/N=C\\O",
   "barrier": 229,
   "reaction_energy": 90,
   "error": 3
  },
  {
   "product": "CC=C=C=NC=O.CS",
   "barrier": 273,
   "reaction_energy": 89,
   "error": 3,
   "type": "loss of methanethiol"
  },
  {
   "product": "C=S.CCC#CNC=O",
   "barrier": 296,
   "reaction_energy": 68,
   "error": 3
  }
 ]
}


{
 "reactant": "CCC1NNCC1=C=S",
 "reactions_kj_mol": [
  {
   "product": "C=C(C=S)C(CC)N=N",
   "barrier": 265,
   "reaction_energy": 27,
   "error": 9
  },
  {
   "product": "CCC1[NH2+]NC=C1[C-]=S",
   "barrier": 315,
   "reaction_energy": 290,
   "error": 9,
   "type": "hydrogen shift"
  }
 ]
}


{
 "reactant": "CN1OCC(C)(CF)C1=N",
 "reactions_kj_mol": [
  {
   "product": "C=NC(=N)C(C)(CO)CF",
   "barrier": 264,
   "reaction_energy": -77,
   "error": 3
  },
  {
   "product": "CNOCC(C)(C#N)CF",
   "barrier": 300,
   "reaction_energy": 37,
   "error": 3
  }
 ]
}


{
 "reactant": "O=C1CCCC=C1O",
 "reactions_kj_mol": [
  {
   "product": "O=C1[C@@H]2CCC[C@]12O",
   "barrier": 167,
   "reaction_energy": 161,
   "error": 1
  },
  {
   "product": "OC1=CCCC=C1O",
   "barrier": 309,
   "reaction_energy": 69,
   "error": 1,
   "type": "[1,3] hydrogen shift"
  },
  {
   "product": "O=C=CCC/C=C/O",
   "barrier": 362,
   "reaction_energy": 152,
   "error": 1
  },
  {
   "product": "OC1=C(O)CCC=C1",
   "barrier": 378,
   "reaction_energy": 72,
   "error": 1,
   "type": "[1,5] hydrogen shift"
  },
  {
   "product": "C=C/C=C(/O)C(=C)O",
   "barrier": 411,
   "reaction_energy": 147,
   "error": 2
  }
 ]
}


{
 "reactant": "C=C1[C]N(Br)O1.CCSN[SiH3]",
 "reactions_kj_mol": [
  {
   "product": "C=C1ON(Br)C1[SiH2]NSCC",
   "barrier": 10,
   "reaction_energy": -308,
   "error": 3,
   "type": "addition"
  }
 ]
}


{
 "reactant": "CC(C)=C1C(=N)N(C)N1C",
 "reactions_kj_mol": [
  {
   "product": "C=C(C)C1=C(N)N(C)N1C",
   "barrier": 229,
   "reaction_energy": 58,
   "error": 3,
   "type": "[1,5] hydrogen shift"
  },
  {
   "product": "C=NC(=N)C(NC)=C(C)C",
   "barrier": 300,
   "reaction_energy": -75,
   "error": 3
  }
 ]
}


{
 "reactant": "C[C@H]1[C@@H](C)[C@@](C)(F)C(=O)[C@@H]1F",
 "reactions_kj_mol": [
  {
   "product": "CC1=CC(=O)[C@](C)(F)[C@@H]1C.F",
   "barrier": 265,
   "reaction_energy": 2,
   "error": 3,
   "type": "loss of hydrogen fluoride"
  },
  {
   "product": "C=C[C@@H](C)[C@@](C)(F)/C(O)=C\\F",
   "barrier": 290,
   "reaction_energy": 123,
   "error": 3
  },
  {
   "product": "C/C(=C\\F)[C@@H](C)[C@@](C)(F)C=O",
   "barrier": 329,
   "reaction_energy": 76,
   "error": 3
  },
  {
   "product": "C/C=C(/F)C(=O)C(C)(F)CC",
   "barrier": 371,
   "reaction_energy": 58,
   "error": 9
  }
 ]
}


{
 "reactant": "C=CC(=O)/C(SN)=C(/C)O",
 "reactions_kj_mol": [
  {
   "product": "C=C/C(O)=C(\\SN)C(C)=O",
   "barrier": 8,
   "reaction_energy": -8,
   "error": 3,
   "type": "[1,5] hydrogen shift"
  },
  {
   "product": "C=C=C(O)/C(SN)=C(/C)O",
   "barrier": 304,
   "reaction_energy": 139,
   "error": 3,
   "type": "[1,3] hydrogen shift"
  }
 ]
}


{
 "reactant": "C[Si@@H](ON)[C@](C)(F)Cl",
 "reactions_kj_mol": [
  {
   "product": "C[Si@H](Cl)[C@@](C)(F)ON",
   "barrier": 174,
   "reaction_energy": -36,
   "error": 2
  },
  {
   "product": "C[Si@@H](N)O[C@](C)(F)Cl",
   "barrier": 207,
   "reaction_energy": -285,
   "error": 9
  },
  {
   "product": "CC(C)(F)[SiH](Cl)ON",
   "barrier": 212,
   "reaction_energy": -120,
   "error": 2
  },
  {
   "product": "C[C@@](F)(Cl)[Si@@](C)(N)O",
   "barrier": 214,
   "reaction_energy": -316,
   "error": 3
  },
  {
   "product": "C[C@@](F)(Cl)[Si@]1(C)NO1.[H][H]",
   "barrier": 312,
   "reaction_energy": 133,
   "error": 2,
   "type": "loss of hydrogen"
  },
  {
   "product": "C/C(Cl)=[Si](/C)ON.F",
   "barrier": 335,
   "reaction_energy": 155,
   "error": 2,
   "type": "loss of hydrogen fluoride"
  },
  {
   "product": "C[SiH2]C(C)(F)Cl.N=O",
   "barrier": 336,
   "reaction_energy": 262,
   "error": 2
  },
  {
   "product": "C[Si-]([OH+]N)C(C)(F)Cl",
   "barrier": 337,
   "reaction_energy": 228,
   "error": 2,
   "type": "[1,2] hydrogen shift"
  }
 ]
}


{
 "reactant": "C=C(F)C=N.ClC1C=C1Br",
 "reactions_kj_mol": [
  {
   "product": "FC1=CN[C@]2(Br)[C@H](C1)[C@@H]2Cl",
   "barrier": 93,
   "reaction_energy": -237,
   "error": 3,
   "type": "[4+2] cycloaddition"
  },
  {
   "product": "C[C@@](F)(C=N)[C@@]1(Br)C=C1Cl",
   "barrier": 175,
   "reaction_energy": -108,
   "error": 3,
   "type": "addition"
  }
 ]
}